Calculated relative energies of isomers, kcal/mol (electronic energies, gas phase; best shapes found; machine-learned potential, ±0.5 kcal/mol)

C[C@@H]1SBO[C@@H]1CF < FC[C@H]1OBC[C@@H]1S < C[C@H](S)[C@@H]1OB[C@@H]1F < CC1[SH+][BH2-]C(F)C1=O
0.0, 19.7, 42.5, 55.1

---

CCC(O)C(N)=O < CCC(O)C(=N)O < N=C(O)CCCO < CCC(N)(O)C=O < N[C@]1(O)CC[C@H]1O < NC(=O)CC[CH-][OH2+]
0.0, 14.4, 15.8, 16.6, 28.4, 75.9